Calculated reaction energies (gas phase, electronic energies; reactants and products apart; from a machine-learned potential, ±0.6 kcal/mol)

C[SiH2]CN[C@@]1(C)O[C@H]1CO

| product | reaction energy (kcal/mol) | kind |
|---|---|---|
| C[SiH2]CNC(C)C(=O)CO | -20.1 |  |
| CC(=O)CC=O.C[SiH2]CN | -10.1 |  |
| C=C1OC1(C)NC[SiH2]C.O | 15.0 | loss of water |


C1OC2PN12.CC1PSN1C

| product | reaction energy (kcal/mol) | kind |
|---|---|---|
| CC1PS[N+]1(C)C1PN1C[O-] | 7.6 |  |


CN=[N+]=[N-].OOC[SiH3]

| product | reaction energy (kcal/mol) | kind |
|---|---|---|
| CN/N=N\[SiH2]COO | -26.4 | addition |
| CN[SiH2]COO.N#N | -89.5 |  |


CC1(Cl)CONCS1

| product | reaction energy (kcal/mol) | kind |
|---|---|---|
| C=C1CONCS1.Cl | 19.6 | loss of hydrogen chloride |
| C=NOCC(C)(S)Cl | 9.0 |  |
| CC(Cl)(CO)SC=N | -26.9 |  |
| C[C@@]1(Cl)CO[C@@H](N)S1 | -37.8 |  |


BOC(C)CSC1=CSSS1

| product | reaction energy (kcal/mol) | kind |
|---|---|---|
| BOC(C)C/[S+]=C(\C=S)S[S-] | 18.1 | ring opening |
| BOC(=C)C.S=C1CSSS1 | 16.0 |  |
| BO[C@@H](C)CS[C@H]1[C]SSS1 | 31.5 | [1,2] hydrogen shift |
| BO.C/C=C/SC1=CSSS1 | 16.4 |  |
| BO.C=CCSC1=CSSS1 | 17.3 |  |


[O-]C1=C=[S+]CCO1

| product | reaction energy (kcal/mol) | kind |
|---|---|---|
| O=C=C1OCCS1 | -13.9 | [1,2] shift of a group |
| O=C1OC[C@@H]2S[C@H]12 | -50.7 |  |
| C=C.O=C=O.[C-]#[S+] | -10.1 |  |
| O=CC[S+]=C=C[O-] | 13.8 |  |


CN(N)C(=N)NC(C)(C)C

| product | reaction energy (kcal/mol) | kind |
|---|---|---|
| C[NH+](N)C(=N)[N-]C(C)(C)C | 24.3 | [1,3] hydrogen shift |
| CC(C)(C)N.CN(N)C#N | 20.5 |  |
| C.CC(C)=NC(=N)N(C)N | 14.1 | loss of methane |


CC(O)(CN)COC=O

| product | reaction energy (kcal/mol) | kind |
|---|---|---|
| CC(O)(CO)CNC=O | -6.4 |  |
| C[C@@]1(CN)CO[C@H](O)O1 | 5.5 |  |
| C.NCC(=O)COC=O | 12.5 | loss of methane |
| CC(=O)COC=O.CN | 16.3 | loss of methylamine |
| CC(=O)CN.COC=O | 13.6 |  |
| C=N.CC(O)COC=O | 26.3 |  |